Calculated start, saddle point and product (gas phase, electronic energies; ±2 kJ/mol)

CC(C(N)=O)C(=O)O → C/C=C(\N)O.O=C=O (loss of carbon dioxide)

Start (Å)
C -0.74 -1.26 -0.52
C -0.48 0.08 0.15
C -0.85 1.24 -0.79
O -1.46 1.06 -1.80
O -0.50 2.46 -0.37
C 0.90 0.27 0.75
N 1.76 -0.76 0.70
O 1.21 1.34 1.29
H -1.76 -1.29 -0.89
H -0.09 -1.40 -1.38
H -0.60 -2.08 0.18
H -1.16 0.19 1.00
H 0.10 2.36 0.40
H 2.67 -0.63 1.08
H 1.53 -1.61 0.23

Saddle point (Å), 113 kJ/mol above the start
C 1.28 0.24 1.09
C -0.09 -0.20 0.67
C 0.04 -1.95 -0.34
O 1.19 -2.24 -0.36
O -1.10 -2.26 -0.62
C -0.78 0.54 -0.28
N -0.29 1.62 -0.90
O -1.99 0.20 -0.70
H 1.95 0.33 0.23
H 1.27 1.19 1.63
H 1.73 -0.51 1.74
H -0.72 -0.67 1.41
H -2.04 -0.78 -0.59
H -0.75 1.96 -1.73
H 0.60 1.99 -0.64

Product (Å), 67 kJ/mol from the start
C 1.21 0.45 1.35
C -0.15 0.06 0.83
C 0.03 -2.57 -0.82
O 1.17 -2.48 -1.00
O -1.12 -2.70 -0.66
C -0.73 0.65 -0.23
N -0.23 1.72 -0.94
O -1.94 0.29 -0.74
H 1.89 0.70 0.53
H 1.17 1.31 2.02
H 1.66 -0.37 1.90
H -0.72 -0.67 1.37
H -2.21 -0.54 -0.33
H -0.47 1.71 -1.91
H 0.75 1.91 -0.78

Bond lengths, start to saddle to product (Å; atoms in order): C2-C3 1.54, 2.02, 3.12; O5-H13 0.98, 1.75, 2.45; O8-H13 1.75, 0.98, 0.96


CC[C@@]1(O)CCO[C@@H]1C → C=CC(O)(CC)CCO

Start (Å)
C -2.44 0.62 0.88
C -1.57 0.47 -0.36
C -0.33 -0.38 -0.15
O -0.76 -1.62 0.38
C 0.46 -0.53 -1.46
C 1.36 0.70 -1.49
O 1.32 1.27 -0.18
C 0.71 0.36 0.72
C 1.74 -0.56 1.36
H -2.78 -0.35 1.23
H -3.32 1.22 0.66
H -1.91 1.11 1.69
H -2.16 0.01 -1.16
H -1.25 1.45 -0.72
H -0.00 -2.20 0.45
H -0.20 -0.60 -2.32
H 1.05 -1.45 -1.42
H 2.39 0.45 -1.76
H 1.00 1.46 -2.19
H 0.23 0.95 1.49
H 1.27 -1.20 2.11
H 2.23 -1.19 0.61
H 2.50 0.04 1.85

Saddle point (Å), 278 kJ/mol above the start
C -2.51 0.57 0.68
C -1.50 0.47 -0.45
C -0.31 -0.44 -0.16
O -0.85 -1.72 0.16
C 0.64 -0.51 -1.36
C 1.40 0.81 -1.37
O 1.62 1.17 -0.01
C 0.53 0.08 1.00
C 1.61 -0.69 1.52
H -2.89 -0.42 0.94
H -3.35 1.19 0.38
H -2.08 1.01 1.58
H -1.99 0.07 -1.35
H -1.12 1.46 -0.71
H -0.19 -2.19 0.67
H 0.09 -0.69 -2.28
H 1.32 -1.35 -1.21
H 2.36 0.73 -1.89
H 0.82 1.59 -1.85
H 0.10 0.84 1.62
H 1.87 -0.56 2.56
H 1.80 -1.67 1.11
H 2.19 0.30 0.65

Product (Å), 51 kJ/mol from the start
C -2.42 0.24 0.77
C -1.34 0.46 -0.28
C -0.13 -0.46 -0.11
O -0.53 -1.83 -0.16
C 0.83 -0.34 -1.30
C 1.29 1.05 -1.68
O 1.96 1.75 -0.64
C 0.57 -0.16 1.20
C 1.02 -1.08 2.05
H -2.85 -0.76 0.70
H -3.24 0.95 0.62
H -2.03 0.38 1.77
H -1.75 0.30 -1.28
H -0.99 1.49 -0.23
H -1.04 -2.01 0.64
H 0.33 -0.78 -2.16
H 1.70 -0.97 -1.09
H 1.92 0.98 -2.57
H 0.44 1.68 -1.95
H 0.71 0.89 1.42
H 1.51 -0.79 2.97
H 0.92 -2.14 1.84
H 2.67 1.19 -0.32

Changing bonds at start, saddle and product (Å; atoms numbered as listed): O7-C8 1.42, 1.84, 2.99; C9-H23 1.09, 1.44, 3.68; O7-H23 2.65, 1.23, 0.96